Easiest reactions found, calculated (gas phase, no zero-point energy; relative to separate molecules; ±0.8 kcal/mol)

# CN/N=C/CF.Fc1ncon1
→ CNN1[C@@H]2N=C(F)N(O2)[C@H]1CF: reaction energy 16.9 kcal/mol, barrier 37.0 kcal/mol
→ C/N=N\[C@@H](CF)[C@@]1(F)N=CON1: reaction energy 3.3 kcal/mol, barrier 49.6 kcal/mol